Loss of hydrogen cyanide, calculated barrier and reaction energy (gas phase, no zero-point energy; products apart; closed-shell steps only; from a machine-learned potential, ±2 kJ/mol)

(barrier, reaction energy; kJ/mol)
N=CNCCN → C#N.NCCN: 286, +75
C=NC(=O)C1CN1C → C#N.CN1CC1C=O: 329, +51
N#COC1CCCC1 → C#N.C=CCCC=O: 386, +92
N=CC1(S)CC1 → C#N.SC1CC1: 421, +52